Computed reactant, transition state and product (gas phase, no zero-point energy; machine-learned potential, ±0.7 kcal/mol)

C=C1SC=CNP1OCN → C=C1SC=CNP1O.C=N

19
reactant, positions in Å
C 2.07 -1.39 -1.70
C 1.39 -0.76 -0.73
S 1.31 -1.46 0.88
C 1.17 -0.06 1.91
C 0.95 1.20 1.53
N 0.75 1.64 0.22
P 0.49 0.76 -1.21
O -1.07 0.30 -1.17
C -1.77 -0.28 -0.04
N -3.17 -0.22 -0.23
H 2.05 -1.02 -2.71
H 2.65 -2.29 -1.50
H 1.28 -0.29 2.96
H 0.93 1.97 2.28
H 0.75 2.64 0.11
H -1.49 0.28 0.86
H -1.45 -1.31 0.07
H -3.45 -0.74 -1.05
H -3.49 0.73 -0.34

19
transition state, 41 kcal/mol above the reactant
C 2.30 -0.95 -1.38
C 1.48 -0.29 -0.55
S 1.25 -0.89 1.09
C 0.85 0.55 1.99
C 0.71 1.79 1.50
N 0.79 2.14 0.16
P 0.41 1.09 -1.17
O -1.01 0.51 -0.89
C -1.85 -1.68 -0.44
N -2.92 -1.00 -0.27
H 2.36 -0.65 -2.42
H 2.91 -1.79 -1.05
H 0.78 0.39 3.06
H 0.54 2.60 2.19
H 0.70 3.12 -0.03
H -0.96 -1.43 0.12
H -1.89 -2.55 -1.09
H -3.76 -1.18 -0.80
H -2.78 -0.08 0.14

19
product, 9 kcal/mol relative to the reactant
C 1.86 -0.62 -1.29
C 1.11 0.03 -0.40
S 0.96 -0.57 1.24
C 0.58 0.86 2.16
C 0.45 2.12 1.71
N 0.55 2.49 0.37
P 0.14 1.49 -0.94
O -1.36 1.03 -0.54
C -1.33 -2.69 -0.73
N -2.06 -1.65 -0.86
H 1.87 -0.29 -2.32
H 2.48 -1.47 -1.02
H 0.45 0.66 3.22
H 0.25 2.91 2.41
H 0.53 3.48 0.19
H -0.28 -2.56 -0.51
H -1.71 -3.70 -0.83
H -3.03 -1.90 -1.06
H -1.55 0.07 -0.64

Changing bonds at start, saddle and product (Å; atoms numbered as listed): O8-C9 1.45, 2.39, 3.72; N10-H19 1.01, 1.02, 1.80; O8-H19 2.60, 2.13, 0.99


ClNC1CO1 → OC/C=N/Cl

9
reactant, positions in Å
Cl 1.72 -1.92 -0.38
N 1.06 -0.32 -0.60
C -0.32 -0.32 -0.26
C -0.91 0.89 0.30
O -0.69 -0.28 1.11
H 1.57 0.25 0.07
H -0.91 -0.99 -0.87
H -0.27 1.73 0.53
H -1.95 1.12 0.10

9
transition state, 41 kcal/mol above the reactant
Cl 1.69 -2.03 -0.70
N 0.95 -0.58 -0.28
C -0.31 -0.33 -0.45
C -0.81 0.88 0.32
O -0.33 0.60 1.55
H 1.36 -0.04 0.49
H -0.90 -1.05 -1.00
H -0.44 1.80 -0.17
H -1.91 0.89 0.22

9
product, -19 kcal/mol relative to the reactant
Cl 1.43 -2.32 -1.00
N 0.90 -0.96 -0.08
C -0.16 -0.42 -0.52
C -0.68 0.78 0.22
O 0.09 1.13 1.33
H 0.84 0.53 1.37
H -0.69 -0.76 -1.40
H -0.74 1.61 -0.49
H -1.71 0.55 0.53

Changing bonds at start, saddle and product (Å; atoms numbered as listed): N2-H6 1.02, 1.03, 2.08; C3-O5 1.42, 2.21, 2.42; O5-H6 2.55, 2.10, 0.96


N=C1OCNC/C1=C(\N)S → NC(=S)C1=C(N)OCNC1 ([1,5] hydrogen shift)

19
reactant, positions in Å
N 1.74 1.92 0.08
C 1.11 0.89 -0.32
O 1.63 0.26 -1.41
C 0.89 -0.87 -1.88
N -0.50 -0.60 -2.04
C -1.10 -0.34 -0.74
C -0.12 0.29 0.24
C -0.37 0.22 1.56
N -1.58 -0.23 2.07
S 0.69 0.70 2.89
H 1.23 2.34 0.86
H 1.02 -1.70 -1.18
H 1.35 -1.12 -2.83
H -0.62 0.18 -2.66
H -1.98 0.30 -0.89
H -1.46 -1.29 -0.33
H -1.53 -0.73 2.94
H -2.22 -0.64 1.41
H 1.83 0.66 2.19

19
transition state, 12 kcal/mol above the reactant
N 1.91 1.60 0.43
C 1.10 0.76 -0.22
O 1.63 0.23 -1.33
C 0.88 -0.86 -1.91
N -0.51 -0.58 -2.04
C -1.10 -0.40 -0.72
C -0.16 0.32 0.23
C -0.41 0.27 1.61
N -1.58 -0.26 2.05
S 0.70 0.73 2.85
H 1.34 2.36 0.81
H 1.01 -1.74 -1.28
H 1.34 -1.02 -2.88
H -0.64 0.24 -2.61
H -2.04 0.15 -0.84
H -1.35 -1.39 -0.33
H -1.65 -0.48 3.03
H -2.18 -0.76 1.42
H 1.71 1.07 1.70

19
product, -22 kcal/mol relative to the reactant
N 2.02 1.24 0.64
C 1.14 0.51 -0.04
O 1.65 0.12 -1.22
C 0.87 -0.87 -1.93
N -0.51 -0.56 -1.98
C -1.06 -0.49 -0.64
C -0.14 0.19 0.36
C -0.65 0.47 1.67
N -1.92 0.02 1.91
S 0.10 1.30 2.92
H 1.76 1.53 1.58
H 1.00 -1.82 -1.41
H 1.31 -0.91 -2.92
H -0.65 0.32 -2.47
H -2.01 0.04 -0.69
H -1.29 -1.52 -0.33
H -2.25 0.12 2.85
H -2.35 -0.68 1.33
H 2.98 1.24 0.33

Bond lengths, start to saddle to product (Å; atoms in order): S10-H19 1.34, 1.56, 3.88; N1-H19 2.46, 1.40, 1.00